Calculated reactions, lowest barriers found (gas phase, electronic energies; products apart; closed-shell steps only; ±0.6 kcal/mol)

product, reaction energy, barrier (kcal/mol)

CC(C)CC(O)=C1CC1
C=C(O)C1CC1.C=CC	+15	56
CC(C)C.O=C=C1CC1	+18	91


CN1CCC=C1CF
C[NH+]1CC=C[C-]1CF	+42	65
C=[N+]1CCC[C-]1CF	+24	76
C[NH+]1CCC=C1[CH-]F	+57	77
C=C1C=CCN1C.F	+5	80